Isomers by computed energy, kcal/mol (gas phase, electronic energies; best shapes found; ±0.6 kcal/mol)

| isomer | energy |
|---|---|
| C[C@H]1NCNN[C@]1(C)N | 0.0 |
| C=NN[C@](C)(N)[C@@H](C)N | 5.0 |
| C[C@H]1NCN[N-][C@]1(C)[NH3+] | 56.0 |

| isomer | energy |
|---|---|
| N[C@H]1CC[C@@H]2C[C@@H]21 | 0.0 |
| C=CCC/C=C/N | 4.9 |
| C=CC(N)C1CC1 | 14.1 |
| C[C@H]1[C@H](N)[C@H]2C[C@@H]12 | 17.2 |
| C[C@H]1N[C@@H]1C1CC1 | 21.7 |
| C=CC([NH3+])[C-]1CC1 | 87.2 |

| isomer | energy |
|---|---|
| CC[Si@@]1(O)[C@@H](C)CCN1C | 0.0 |
| C[C@H]1CCN(C)C[Si@]1(C)O | 15.9 |
| C[C@H]1CCN(C)[Si@]1(C)CO | 40.7 |
| C=N[Si@](C)(CO)[C@@H](C)CC | 52.2 |

| isomer | energy |
|---|---|
| CCC(C)OS(=O)(=O)O | 0.0 |
| CCC(C)[OH+]S(=O)(=O)[O-] | 14.5 |
| CC1OS(=O)(O)(O)C1C | 44.6 |

| isomer | energy |
|---|---|
| CC(=O)OCC(C)=P | 0.0 |
| C=C1COC(C)OP1 | 0.5 |
| C=C(P)COC(C)=O | 2.7 |
| CC1(O)CC(=P)CO1 | 6.3 |
| CC1(O)C=C(P)CO1 | 8.3 |
| C=C(CO)PC(C)=O | 13.8 |
| C=C(P)COC(=C)O | 30.3 |

| isomer | energy |
|---|---|
| CC(C=[N+](C)C)S(=O)O[B-](F)(F)F | 0.0 |
| C[N+](C)=CC=S(C)(=O)O[B-](F)(F)F | 6.7 |
| C=S(=O)(CC=[N+](C)C)O[B-](F)(F)F | 42.8 |
| C=S(=O)(/C=C/N(C)C)[OH+][B-](F)(F)F | 54.8 |